Retro-[2+2] cycloaddition: 12 computed examples (gas phase, electronic energies; products apart; closed-shell steps only; machine-learned potential)

barrier, reaction energy in kJ/mol
S=C1NNO1 | N=N.O=C=S | 72 ± 8 | -194 ± 2
CCC1C[BH-](C)[O+]1C | C=CCC.CBOC | 77 ± 2 | -58 ± 2
C#CN1OCC1C(=N)CC | C#C/N=C/C(=N)CC.C=O | 95 ± 9 | -131 ± 3
NC1NC(=S)S1 | N=C=S.NC=S | 128 ± 2 | +19 ± 2
N#C/N=C(\F)N1COC1 | C=N/C(F)=N/C#N.C=O | 175 ± 3 | +50 ± 3
N#CC(Cl)=C1C(=O)CC1=O | C=C=O.N#CC(Cl)=C=C=O | 205 ± 3 | +160 ± 3
CC(C=O)C1(C)SCS1 | C=S.CC(=S)C(C)C=O | 212 ± 9 | +115 ± 3
COPC1(Cl)C=NC1 | C#N.C=C(Cl)POC | 231 ± 9 | -4 ± 2
C[C@@H]1O[C@H](C=O)C1(C)C | CC=C(C)C.O=CC=O | 255 ± 2 | +55 ± 2
C#CC1=NC(S)N1 | C#CC#N.N=CS | 264 ± 2 | -23 ± 2
CC[C@@H]1C[C@H](OC)[C@H]1F | C=COC.CC/C=C/F | 305 ± 9 | +98 ± 3
C[C@@]12CC[C@]1(C)[C@@H]2F | C=C.CC1=C(C)C1F | 346 ± 9 | +152 ± 2